Calculated relative energies of isomers, kcal/mol (electronic energies, gas phase; best shapes found; machine-learned potential)

CC(CBr)OC(=O)CCl  0.0
CC(Br)COC(=O)CCl  0.5 ± 0.6
CC(CBr)O/C(O)=C\Cl  25.2 ± 0.6

CC(CC(F)(F)F)OC(=O)CC#N  0.0
CC(CC(F)(F)F)O/C(O)=C/C#N  17.5 ± 0.9
CC(CC(F)(F)F)OC(=O)C=C=N  19.8 ± 0.9

CSC(C)[SiH2]F  0.0
CS[SiH2]C(C)F  32.0 ± 0.4
CSC(C)(F)[SiH3]  53.6 ± 0.4

C[C@H]1C[C@@](O)(CBr)N[C@@H]1C  0.0
C[C@@H](N)[C@@H](C)CC(=O)CBr  8.2 ± 0.7
C[C@@H](N)[C@@H](C)/C=C(/O)CBr  17.4 ± 0.7
C[C@@H](N)[C@@H](C)C/C(O)=C\Br  21.4 ± 0.7

CCC(=O)C(C)C=C=O  0.0
C[C@@H]1C(=O)[C@H](C)/C1=C/O  11.9 ± 0.4
CC[C@@]1(O)C(=C=O)[C@@H]1C  27.6 ± 0.4
CCC(=O)C(C)C#CO  30.6 ± 0.4
CCC1OC(O)=C=C1C  35.3 ± 0.4
C/C=C(/O)C(C)C#CO  42.5 ± 0.4

C[C@@H]1C[C@@H]2CN(CN2)C1  0.0
CC1CN2CCN(C1)C2  6.4 ± 0.6
C=C(C)CN1CCNC1  17.6 ± 0.6
C=NCCNCC(=C)C  27.9 ± 0.6
C=NCN(C)CC(=C)C  30.6 ± 0.6
C=C(C)CN1[CH-]C[NH2+]C1  90.2 ± 0.6

CC(=O)NCC(=O)OC(C)CBr  0.0
C/C(O)=N\CC(=O)OC(C)CBr  14.4 ± 0.8
C=C(O)NCC(=O)OC(C)CBr  26.0 ± 0.8
CC(=O)N/C=C(/O)OC(C)CBr  26.3 ± 0.8

C#CC(=C)C(C)=N  0.0
C=C=C1CN=C1C  10.4 ± 0.5
C#CC1=C(C)NC1  16.1 ± 0.5
C#C[C@@]12CN[C@@H]1C2  31.2 ± 0.5
C#C[C-]1C[NH2+]C1=C  60.8 ± 0.5

C[C@@H]1S[C@@H]1C[C@@H](C)N  0.0
CCS/C=C/C(C)N  5.0 ± 0.6
CCS[C@@H]1C[C@@]1(C)N  10.2 ± 0.6

O=C1CNCC(F)S1  0.0
O=C(F)CNCC=S  9.4 ± 0.6
FC1CNCC(=S)O1  12.0 ± 0.6
FC1CNC=C(S)O1  13.0 ± 0.6
O=C(S)CN/C=C/F  18.1 ± 0.6
OC(=S)CN/C=C/F  20.5 ± 0.6
F[C@@H]1CN2C[C@@]2(S)O1  30.4 ± 0.6
OC(F)CNC=C=S  30.7 ± 0.6